Computed reactions and their energies (electronic energies, gas phase; reactants and products apart; closed-shell steps only; from a machine-learned potential)

# CC(C)(C)/C(S)=C/C=C/O

| product | reaction energy (eV) | kind |
|---|---|---|
| CC(C)(C)C(=S)/C=C\CO | +0.16 ± 0.03 | [1,5] hydrogen shift |
| CC(C)(C)[C@]1(S)C=C[C@H]1O | +0.53 ± 0.03 | ring closure (ring of 4) |

# CC1CSC=C1C#N

| product | reaction energy (eV) | kind |
|---|---|---|
| C[C@H]1C=[S+][CH-][C@H]1C#N | +1.80 ± 0.02 | hydrogen shift |
| CC(C)=C(C#N)C=S | +0.65 ± 0.02 |  |
| C=C(C)C(C#N)C=S | +1.09 ± 0.02 |  |
| C[C@]12CS[C@H]1[C@H]2C#N | +1.26 ± 0.02 |  |
| [C]1NCC2CSC=C12 | +1.81 ± 0.02 |  |
| C=CC(C)(C#N)C=S | +1.12 ± 0.02 |  |

# C=CC(=C)N=C=CC

| product | reaction energy (eV) | kind |
|---|---|---|
| C=C=CCC(C)C#N | -0.69 ± 0.02 | [3,3] sigmatropic shift |
| C=CC1=N[C]C(C)C1 | +1.42 ± 0.09 | ring closure (ring of 5) |
| C#CC=C.CCC#N | +0.35 ± 0.02 |  |
| C=C/C(C)=N/C#CC | +0.07 ± 0.02 | [1,5] hydrogen shift |
| C=C=C=C.CCC#N | +0.71 ± 0.02 |  |

# CCC(C)(F)/C(=C\PC)NC

| product | reaction energy (eV) | kind |
|---|---|---|
| C=C(CC)/C(=C\PC)NC.F | +0.68 ± 0.03 | loss of hydrogen fluoride |
| C=C.CN/C(CPC)=C(/C)F | +1.44 ± 0.03 | loss of ethylene |
| C.CC/C(F)=C(\C=P\C)NC | +1.03 ± 0.03 | loss of methane |

# C#C/N=C(/C)F.CC1(Br)C=N1

| product | reaction energy (eV) | kind |
|---|---|---|
| C[C@]1(F)N=C=CN2[C@@H]1[C@]2(C)Br | -0.80 ± 0.03 | [4+2] cycloaddition |
| C#CN(C(=C)F)[C@H]1N[C@@]1(C)Br | -0.59 ± 0.03 | addition |
| C#CN1[C@](C)(Br)C=N[C@@]1(C)F | -2.52 ± 0.03 |  |

# COC/C=C/C(C=O)C=O

| product | reaction energy (eV) | kind |
|---|---|---|
| C=CCC(C=O)C=O.C=O | +0.35 ± 0.02 | loss of formaldehyde |

# O=CC1=COO1

| product | reaction energy (eV) | kind |
|---|---|---|
| O=CC(=O)C=O | -3.27 ± 0.01 | ring opening |
| O=C=C(O)C=O | -3.29 ± 0.01 |  |

# C[C@]1(Br)C(=O)[C@@H]2O[C@@H]21

| product | reaction energy (eV) | kind |
|---|---|---|
| C[C@]1(Br)C(=O)[C@H]1C=O | -0.11 ± 0.02 |  |
| CC1=COC(Br)C1=O | -1.55 ± 0.02 |  |
| C/C(Br)=C1/OC1C=O | +0.25 ± 0.02 |  |

# CCOCOCBr

| product | reaction energy (eV) | kind |
|---|---|---|
| COCOC(C)Br | -0.22 ± 0.02 |  |
| C=O.CCOCBr | +0.57 ± 0.02 | loss of formaldehyde |

# C=P.COCOCOc1ccccc1

| product | reaction energy (eV) | kind |
|---|---|---|
| COCOCOC1=C[C@H]2C=C[C@@H]1PC2 | -0.33 ± 0.04 | [4+2] cycloaddition |
| COCOCOC1=C[C@H]2C=C[C@@H]1CP2 | -0.10 ± 0.04 | [4+2] cycloaddition |

# C#CCOCOCOC(C)=O

| product | reaction energy (eV) | kind |
|---|---|---|
| C=C=C.CC(=O)OCOC=O | -0.51 ± 0.02 |  |
| C#CCOCOCO.C=C=O | +1.63 ± 0.02 | loss of ketene |
| C#CC=O.COCOC(C)=O | +0.57 ± 0.02 |  |
| C#CCOC(OCO)C(C)=O | +0.54 ± 0.02 |  |

# C=COC.COCOC[SiH3]

| product | reaction energy (eV) | kind |
|---|---|---|
| COCOC[SiH2]C(C)OC | -0.95 ± 0.03 | addition |
| C.C=CO[SiH2]COCOC | -1.83 ± 0.03 |  |
| CCC(OC)OCOC[SiH3] | -1.19 ± 0.03 |  |
| CO[C@H](OC[SiH3])[C@H](C)OC | -1.02 ± 0.03 | addition |